[1,4] hydrogen shift: 9 computed examples (electronic energies, gas phase; closed-shell steps only)

barrier, reaction energy in kcal/mol
C[C@]1(O[O-])O[C@@H](Cl)[C@@]1(Br)[NH+]=O>>C[C@]1([OH+][O-])O[C@@H](Cl)[C@@]1(Br)N=O  31.9 ± 0.9  16.5 ± 0.8
C#CNNC(=O)O>>C#C[N-][NH+]=C(O)O  37.6 ± 0.5  32.7 ± 0.5
CNNCC(=S)Cl>>C/N=[NH+]/CC([S-])Cl  38.9 ± 0.5  30.8 ± 2.1
BCOC(F)CC>>[BH3-]C/[O+]=C(\F)CC  43.4 ± 0.5  40.0 ± 0.5
CCCC([SiH3])CC=C=O>>CCCC([SiH2-])CCC#[O+]  50.6 ± 2.1  47.2 ± 2.1
FC(=S)C(=S)NP>>F/C([S-])=C(\S)[NH+]=P  53.5 ± 2.1  12.5 ± 0.5
NNC1=C(S)B2CCN2CC1>>N/N=C1/CCN2CC[B-]2=C1[SH2+]  60.2 ± 0.8  37.7 ± 0.8
CC/C(OC)=C(/F)NO>>CCC(OC)/C(F)=[NH+]/[O-]  66.3 ± 0.6  1.0 ± 0.6
C=C1C(=O)NCCC1C>>C=C1[C-](O)[NH+]=CCC1C  105.1 ± 2.1  49.0 ± 0.7